[1,5] shift of a group, calculated barrier (gas phase, no zero-point energy; closed-shell steps only)

(barrier; kJ/mol)
- C/C([O-])=C/C(=O)CC1CO1 → CC(=O)[C@@H]1C[C@H]([O-])CC1=O: 143 ± 2
- C=C1C=NC(Br)CN1C → CN1CC=NC=C1CBr: 180 ± 3
- C=CC(C)=C=C(S)CO → C/C(C#CCO)=C/CS: 201 ± 3
- C#C/C(C)=C(/OC)SCC → CCC=C=C(C)C(=S)OC: 223 ± 9
- C=C/C=C(\OCC)C(C)O → CCC/C=C\C(=O)C(C)O: 226 ± 2
- BC1=CCCC1=S → B/C(C=C)=C1/CS1: 233 ± 2
- C=C1SCC=C1C → C=C/C(C)=C1/CS1: 237 ± 9
- CCN=C=NC(C)=S → CCS/C(C)=N\C#N: 240 ± 2
- CPC1C=CC1=C=O → CPC(=O)C1=CC=C1: 258 ± 2
- NCC1NC=CC1=O → N=C/C=C1/OC1CN: 259 ± 2
- C=C/C(=C\SN)CC → CC/C(C=S)=C/CN: 264 ± 2
- CC1=C(O)SC(CF)C=C1 → CC1=CC=CSC1(O)CF: 270 ± 3